[1,3] hydrogen shift, calculated (gas phase, no zero-point energy; closed-shell steps only; machine-learned potential, ±0.6 kcal/mol)

reaction energy, barrier in kcal/mol
C[C@](S)(N=O)[C@H](N)Br → C[C@]([S-])([NH+]=O)[C@H](N)Br: +18.6, 28.1
CC/N=C(\Br)NOCC → CCN/C(Br)=N/OCC: -4.3, 45.3
CNC(=S)C(C)O → CN/C(S)=C(/C)O: +15.2, 62.1
C=CC(C=O)O/C=C/O → C=CC(C=O)OCC=O: -7.3, 62.9
CNC1=C2C(=O)CCC12 → C/N=C1/[C@@H]2C(=O)CC[C@H]12: -22.3, 66.2
CC(C)/C(C#N)=C/O → CC(C)C(C#N)C=O: -0.1, 67.2